Easiest reactions found, calculated (gas phase, electronic energies; reactants and products apart; closed-shell steps only; from a machine-learned potential)

Reactions of C=CC1(C)OC=C(/N=C\S)O1
  C=CC1(C)OC/C(=N\C=S)O1   barrier 76 ± 3 kJ/mol; ΔE = -50 ± 3 kJ/mol
  C=CC(C)(O)OC=C=NC=S   barrier 133 ± 3 kJ/mol; ΔE = +105 ± 3 kJ/mol
  CC1=CCC(C(=O)/N=C\S)O1   barrier 176 ± 3 kJ/mol; ΔE = -99 ± 3 kJ/mol
  CC1=CCC(C=O)(/N=C\S)O1   barrier 176 ± 9 kJ/mol; ΔE = -56 ± 3 kJ/mol
  C[C@@]12OC3=N[C@@H](S)C[C@@H]1[C@H]3O2   barrier 236 ± 3 kJ/mol; ΔE = +125 ± 3 kJ/mol


Reactions of C1CCSNC1.O=NC1=C=[NH+][C-]=N1
  O=NC1=N[C@@H]2N[C@]12[C@@H]1CCSNC1   barrier 241 ± 10 kJ/mol; ΔE = -176 ± 9 kJ/mol


Reactions of C=C(O)C1=CC1.C=C1CC1(C)C
  C=C(O)C1(CC2=CC2(C)C)CC1   barrier 133 ± 2 kJ/mol; ΔE = -146 ± 2 kJ/mol


Reactions of CCC12C=NC(=S)N1C2
  CCC1=CN=C2SN2C1   barrier 143 ± 3 kJ/mol; ΔE = +90 ± 3 kJ/mol
  C=[N+]1C(CC)=CN=C1[S-]   barrier 159 ± 9 kJ/mol; ΔE = -4 ± 3 kJ/mol
  C=N/C(=C\N=C=S)CC   barrier 213 ± 3 kJ/mol; ΔE = -40 ± 3 kJ/mol
  C/C=C1\C=NC(S)=NC1   barrier 230 ± 3 kJ/mol; ΔE = -57 ± 3 kJ/mol


Reactions of C#CC(C)NS.COCC(O)O
  C=C(O[C@@H](O)COC)[C@@H](C)NS   barrier 209 ± 4 kJ/mol; ΔE = -122 ± 4 kJ/mol
  C=C(O[C@@H](O)COC)[C@H](C)NS   barrier 218 ± 4 kJ/mol; ΔE = -122 ± 4 kJ/mol


Reactions of C=CC#C/C(=C/S)CC
  C=CC#CC(C=S)CC   barrier 262 ± 3 kJ/mol; ΔE = +21 ± 3 kJ/mol
  C.C=CC#CC(=C)C=S   barrier 281 ± 3 kJ/mol; ΔE = +83 ± 3 kJ/mol
  CCC1=C=C=CCC1S   barrier 370 ± 9 kJ/mol; ΔE = +148 ± 3 kJ/mol


Reactions of CC#CC(C)(N)C(C)C
  C#CC.CC(=N)C(C)C   barrier 297 ± 3 kJ/mol; ΔE = +78 ± 3 kJ/mol
  C#CC.CC(C)=C(C)N   barrier 307 ± 3 kJ/mol; ΔE = +93 ± 3 kJ/mol
  CC#CC(C)([NH3+])[C-](C)C   barrier 317 ± 3 kJ/mol; ΔE = +315 ± 3 kJ/mol
  C[C@@H]1C[C@H](C)[C-]2[NH2+][C@@]21C   barrier 331 ± 3 kJ/mol; ΔE = +136 ± 3 kJ/mol
  C/C=C1/NC1(C)C(C)C   barrier 381 ± 3 kJ/mol; ΔE = +28 ± 3 kJ/mol
  CC#CC(C)=N.CCC   barrier 419 ± 3 kJ/mol; ΔE = +66 ± 3 kJ/mol


Reactions of FC1C=C(Cl)S1.NC1([SiH3])C=N1
  N[C@@]1([SiH3])C=N[C@H]2[C@@H](F)S[C@]21Cl   barrier 116 ± 9 kJ/mol; ΔE = -280 ± 3 kJ/mol
  N[C@@]1([SiH2][C@@]2(Cl)C[C@@H](F)S2)C=N1   barrier 262 ± 4 kJ/mol; ΔE = -165 ± 3 kJ/mol


Reactions of OOC1COC=C=N1
  C=COO.N#CC=O   barrier 106 ± 3 kJ/mol; ΔE = -109 ± 2 kJ/mol


Reactions of OCCC=C(O)O
  O.O=C=CCCO   barrier 215 ± 1 kJ/mol; ΔE = +66 ± 1 kJ/mol
  O=C(O)CCCO   barrier 224 ± 1 kJ/mol; ΔE = -95 ± 1 kJ/mol
  OC1(O)CCCO1   barrier 260 ± 1 kJ/mol; ΔE = -62 ± 1 kJ/mol
  O=C(O)/C=C/CO.[H][H]   barrier 264 ± 1 kJ/mol; ΔE = +58 ± 1 kJ/mol
  C=CC(=O)O.CO   barrier 279 ± 1 kJ/mol; ΔE = +21 ± 1 kJ/mol
  C=O.CC=C(O)O   barrier 399 ± 1 kJ/mol; ΔE = +97 ± 1 kJ/mol


Reactions of C=CN(C)C.CC#CC=C=N
  CC#C/C=C(/[NH-])CC=[N+](C)C   barrier 70 ± 3 kJ/mol; ΔE = +4 ± 3 kJ/mol
  CC#CC(=C=N)C(C)N(C)C   barrier 132 ± 3 kJ/mol; ΔE = -90 ± 3 kJ/mol
  C=CN(C)CC(=N)C=C=CC   barrier 214 ± 9 kJ/mol; ΔE = -141 ± 3 kJ/mol


Reactions of C=C(C)C(O)CN
  C=N.CC(C)=CO   barrier 217 ± 2 kJ/mol; ΔE = +93 ± 2 kJ/mol
  CC1(C)NCC1O   barrier 306 ± 2 kJ/mol; ΔE = +33 ± 2 kJ/mol
  C=C(C)/C=C/N.O   barrier 314 ± 2 kJ/mol; ΔE = +26 ± 2 kJ/mol
  C=C(C)CO.C=N   barrier 357 ± 9 kJ/mol; ΔE = +111 ± 2 kJ/mol
  C=C(C)C=O.CN   barrier 405 ± 2 kJ/mol; ΔE = +58 ± 2 kJ/mol